Computed reactions and their energies (gas phase, electronic energies; relative to separate molecules; ±0.7 kcal/mol)

{"reactant": "C=C1B(O)C[BH-]1[S+](C)CCC", "reactions_kcal_mol": [{"product": "C=C[BH-]1CB(O)C(CC)[S+]1C", "reaction_energy": -25.6}, {"product": "C=C(CCC)B(O)CBSC", "reaction_energy": -38.9}]}
{"reactant": "CC1=NCCC(Cl)=C1F", "reactions_kcal_mol": [{"product": "C=N/C(C)=C(/F)C(=C)Cl", "reaction_energy": 27.8, "type": "ring opening"}, {"product": "CC1=C(F)C(Cl)CC=N1", "reaction_energy": -0.1, "type": "[1,5] hydrogen shift"}, {"product": "CC1=C(F)C(Cl)=CCN1", "reaction_energy": 6.8, "type": "[1,5] hydrogen shift"}, {"product": "C[C@@]12N=CC[C@]1(Cl)[C@H]2F", "reaction_energy": 15.3}, {"product": "C=C1NCCC(Cl)=C1F", "reaction_energy": 3.6, "type": "[1,3] hydrogen shift"}, {"product": "C[C-]1[NH+]=CCC(Cl)=C1F", "reaction_energy": 27.4, "type": "[1,2] hydrogen shift"}]}
{"reactant": "C/C(O)=C/CN.CP(C)C=O", "reactions_kcal_mol": [{"product": "CP(C)[C@@H](O)[C@@](C)(O)/C=C\\N", "reaction_energy": -12.7, "type": "addition"}, {"product": "CC(=O)C(CN)OCP(C)C", "reaction_energy": -9.4, "type": "addition"}, {"product": "CP(C)C(=O)C(C)(O)CCN", "reaction_energy": -22.8, "type": "addition"}, {"product": "C/C(O)=C(/CN)C(O)P(C)C", "reaction_energy": -12.9, "type": "addition"}]}